Calculated reactions (gas phase, electronic energies; reactants and products apart; closed-shell steps only)

CC(=N)C12C[N:1](C1)[B:2]2[NH2:3]>>CC(=N)C1([B:2]=[NH:3])C[NH:1]C1
broken N1–B2, N3–H4; formed N1–H4
Ea = 258 ± 3 kJ/mol, energy change -12 ± 3 kJ/mol

C/C(=C(\N)[CH2:2][CH:3](C)C)[OH:1]>>CC(C(N)=[CH2:2])=[O:1].C[CH2:3]C
broken O1–H4, C2–C3; formed C3–H4
Ea = 276 ± 3 kJ/mol, energy change 24 ± 3 kJ/mol

CC(C)C/C(N)=[C:2](/[CH3:1])[OH:3]>>CC(C)CC(N)=[C:2]=[O:3].[CH4:1]
broken C1–C2, O3–H4; formed C1–H4
Ea = 379 ± 3 kJ/mol, energy change 87 ± 3 kJ/mol

C=N[CH:3]=[C:4]=C=O.CCC/[CH:1]=N\[CH3:2]>>C=N[C@@H:3]([C@H:1](CCC)N=[CH2:2])[CH:4]=C=O
broken C2–H5; formed C1–C3, H5–C4
Ea = 115 ± 4 kJ/mol, energy change -144 ± 4 kJ/mol

CN1[C@@H:1]2C=C[C@:2]12O>>Cn1[cH:1]cc[c:2]1O
broken C1–C2
Ea = 96 ± 9 kJ/mol, energy change -299 ± 2 kJ/mol

O[C@:4]12C=[CH:3][C@H]1[N:2]2[CH3:1]>>O[C:4]1=C[CH2:3]C1[N:2]=[CH2:1]
broken C1–H5, N2–C4; formed C3–H5
Ea = 129 ± 2 kJ/mol, energy change -133 ± 2 kJ/mol

C[N:1]1[C@@H]2[CH:2]=C[C@@:3]21O>>C[N:1]1[C@@H]2[C@H:2]1C=[C:3]2O
broken N1–C3; formed N1–C2
Ea = 130 ± 9 kJ/mol, energy change -8 ± 2 kJ/mol

O[C@@]12[N:2]([CH3:1])[C@@H:3]1C=[CH:4]2>>OC1([N:2]=[CH2:1])[CH:3]=C[CH2:4]1
broken C1–H5, N2–C3; formed C4–H5
Ea = 141 ± 2 kJ/mol, energy change -129 ± 2 kJ/mol

C[N:1]1[C@@H:2]2[CH:3]=C[C@:4]12O>>C/[N:1]=[C:2]1\[CH2:3]C=[C:4]1O
broken N1–C4, C2–H5; formed C3–H5
Ea = 178 ± 2 kJ/mol, energy change -167 ± 2 kJ/mol